[1,3] hydrogen shift, calculated reaction energy (gas phase, electronic energies; from a machine-learned potential, ±0.6 kcal/mol)

(reaction energy; kcal/mol)
O=C1N=C(O)BNS1 | O=C1BNSC(=O)N1 | -9
N#CC(O)COP(=O)(O)O | N#CC(O)C[OH+]P(=O)([O-])O | +34
CN(C)C(CO)OP(=O)(O)O | CN(C)C(CO)OP(=O)([O-])[OH2+] | +31
CB1CC1C=O | CB1C/C1=C/O | +14